Computed reactions and their energies (gas phase, electronic energies; relative to separate molecules; products apart, ions in contact)

reactant: B[C@]12C[C@H]1OC(O)=C2C
product: B/C(C=C)=C(\C)C(=O)O
reaction energy: -19.5 ± 0.7 kcal/mol

reactant: B[C@]12C[C@H]1OC(O)=C2C
product: CC1=CC2([BH2-]C2)OC1=[OH+]
reaction energy: -20.5 ± 0.6 kcal/mol

reactant: B[C@]12C[C@H]1OC(O)=C2C
product: B=C1C(C)=C(O)OC1C
reaction energy: 9.5 ± 0.7 kcal/mol

reactant: B[C@]12C[C@H]1OC(O)=C2C
product: B[C@]1(C(C)=C=O)C[C@H]1O
reaction energy: 11.3 ± 0.6 kcal/mol

reactant: B[C@]12C[C@H]1OC(O)=C2C
product: BC1=C(C)C(O)OC1=C
reaction energy: -16.3 ± 0.7 kcal/mol

reactant: CC=C=C=C(O)Cl
product: CC=C=C=C=O.Cl
reaction energy: 4.6 ± 0.5 kcal/mol

reactant: CC=C=C=C(O)Cl
product: CCC#CC(=O)Cl
reaction energy: -24.3 ± 0.5 kcal/mol

reactant: CC=C=C=C(O)Cl
product: CC=C=CC(=O)Cl
reaction energy: -29.9 ± 0.5 kcal/mol

reactant: CC=C=C=C(O)Cl
product: C/C=C/C(Cl)=C=O
reaction energy: -24.9 ± 0.5 kcal/mol

reactant: CC=C=C=C(O)Cl
product: C=CC#CC(O)Cl
reaction energy: -6.2 ± 0.5 kcal/mol

reactant: CC=C=C=C(O)Cl
product: OC(Cl)=C=C1CC1
reaction energy: 12.7 ± 0.5 kcal/mol

reactant: C/C(S)=N/[OH2+]
product: C/C([SH2+])=N/O
reaction energy: 1.1 ± 0.4 kcal/mol

reactant: C/C(S)=N/[OH2+]
product: CN=C=[SH+].O
reaction energy: -43.8 ± 0.4 kcal/mol

reactant: C/C(S)=N/[OH2+]
product: O.SC1=[NH+]C1
reaction energy: -26.1 ± 0.3 kcal/mol

reactant: C/C(S)=N/[OH2+]
product: C/C(S)=[NH+]/O
reaction energy: -26.9 ± 0.3 kcal/mol

reactant: CCCC[C@H](C)[C@H](F)S
product: CCCCC(C)C=S.F
reaction energy: 12.0 ± 0.6 kcal/mol

reactant: CCCC[C@H](C)[C@H](F)S
product: CCCC/C(C)=C/S.F
reaction energy: 10.1 ± 0.6 kcal/mol

reactant: CCCC[C@H](C)[C@H](F)S
product: CCCC[C@H](F)[C@H](C)S
reaction energy: -2.3 ± 0.6 kcal/mol

reactant: C[C@H]1N=C(O)N2N[C@@H]12
product: C/C=N\C(O)=N/C=N
reaction energy: -23.7 ± 0.6 kcal/mol

reactant: C[C@H]1N=C(O)N2N[C@@H]12
product: C[C@H]1NC(=O)N2N[C@@H]12
reaction energy: -12.9 ± 0.6 kcal/mol

reactant: C[C@H]1N=C(O)N2N[C@@H]12
product: CC(N=C=O)C1NN1
reaction energy: -3.9 ± 0.6 kcal/mol

reactant: C[C@H]1N=C(O)N2N[C@@H]12
product: CC1=NC(O)=NNC1
reaction energy: -17.6 ± 0.6 kcal/mol

reactant: C[C@H]1N=C(O)N2N[C@@H]12
product: C[C@H]1N[C@@]2(O)N3[C@@H]1N32
reaction energy: 14.6 ± 0.6 kcal/mol

reactant: NCC(=C=CO)CN
product: NCC(=CC=O)CN
reaction energy: -23.8 ± 0.6 kcal/mol

reactant: NCC(=C=CO)CN
product: C=N.NCC#CCO
reaction energy: 26.0 ± 0.6 kcal/mol

reactant: NCC(=C=CO)CN
product: NCC1=CC(O)NC1
reaction energy: -29.6 ± 0.6 kcal/mol

reactant: CNCC(C)(N)C(O)=S
product: CNCC(C)(N)C(=O)S
reaction energy: -0.5 ± 0.6 kcal/mol

reactant: CNCC(C)(N)C(O)=S
product: CN[CH-]C(C)([NH3+])C(O)=S
reaction energy: 65.4 ± 0.6 kcal/mol

reactant: CNCC(C)(N)C(O)=S
product: CNCC(C)N.O=C=S
reaction energy: -4.0 ± 0.6 kcal/mol

reactant: CNCC(C)(N)C(O)=S
product: CC(=N)C(O)=S.CNC
reaction energy: 20.7 ± 0.6 kcal/mol

reactant: CC(=S)C=O.COCOCBr
product: COCSC(C)(C=O)OCBr
reaction energy: -13.6 ± 0.8 kcal/mol

reactant: CC(=S)C=O.COCOCBr
product: COC(OCBr)[SH+]/C(C)=C/[O-]
reaction energy: 21.6 ± 0.8 kcal/mol

reactant: CC(=S)C=O.COCOCBr
product: COCC(C)(C=O)SOCBr
reaction energy: -5.6 ± 0.8 kcal/mol